Calculated barriers (electronic energies, gas phase; relative to separate molecules)

reaction, barrier (eV)
CC(S)O[SiH3].O=NC1=COC1 -> CC(S)O[SiH2]ON=C1COC1 | 0.83 ± 0.04
CC(S)O[SiH3].O=NC1=COC1 -> C[C@@H](S)O[SiH2][C@H]1OC/C1=N/O | 1.12 ± 0.03
CC(S)O[SiH3].O=NC1=COC1 -> CC(S)O[SiH2]C1(N=O)COC1 | 1.65 ± 0.03
CC[C@@H](C)[C@@H](O)S -> CCC(C)C=S.O | 1.79 ± 0.02
CC[C@@H](C)[C@@H](O)S -> CCC(C)C=O.S | 2.06 ± 0.02
CC[C@@H](C)[C@@H](O)S -> CC/C(C)=C/S.O | 3.11 ± 0.02
C=C1OC=C=C(C)O1 -> C=C=O.CC#CC=O | 0.83 ± 0.01
C=C1OC=C=C(C)O1 -> C#CC(C)=O.C=C=O | 0.88 ± 0.01